Calculated relative energies of isomers, kcal/mol (electronic energies, gas phase; best shapes found; from a machine-learned potential)

| isomer | energy |
|---|---|
| C/C(CCl)=N/C[BH2-]OC=[OH+] | 0.0 |
| B/C=N/C(C)(CCl)C(O)O | 19.9 ± 0.7 |
| BCN(O)C(C)(C=O)CCl | 57.4 ± 0.7 |
| BCN1O[C@@H](O)[C@]1(C)CCl | 60.9 ± 0.7 |

| isomer | energy |
|---|---|
| CC[C@H]1S[C@H](C)[C@H]1[C@@H](N)Cl | 0.0 |
| CC[C@H]1S[C@]1(CC)[C@@H](N)Cl | 1.4 ± 0.7 |
| C/C=C(/[C@H](S)CC)[C@@H](N)Cl | 6.8 ± 0.7 |
| CC[C@@H](S)[C@@]1(CC)N[C@H]1Cl | 19.8 ± 0.7 |

| isomer | energy |
|---|---|
| CC(=N)CC(Cl)(Br)CF | 0.0 |
| C/C(N)=C/C(Cl)(Br)CF | 0.2 ± 0.6 |
| CC(N)(Cl)/C=C(/Br)CF | 5.0 ± 0.6 |

| isomer | energy |
|---|---|
| CC1=CC(C)(CBr)NCN1 | 0.0 |
| C=NC(C)(/C=C(/C)N)CBr | 12.7 ± 0.7 |
| C=NC(C)(CBr)CC(C)=N | 13.4 ± 0.7 |
| [CH]NC(C)(/C=C(/C)N)CBr | 50.7 ± 0.7 |
| C=NC(C)(/C=C(/[CH2-])[NH3+])CBr | 71.2 ± 0.7 |

| isomer | energy |
|---|---|
| C=NC1=CCOC1=S | 0.0 |
| C/N=C1\C=COC1=S | 1.6 ± 0.6 |
| CN1C(=S)/C1=C\C=O | 33.0 ± 0.6 |
| C/N=C1/C(=S)C1C=O | 44.0 ± 0.6 |

| isomer | energy |
|---|---|
| NSC(=C=O)C(N)=C=C(N)[SiH3] | 0.0 |
| NSC(=C=O)/C(N)=C\C(N)=[SiH2] | 3.8 ± 0.8 |
| N=C([SiH3])C1=C(N)C1(C=O)SN | 13.2 ± 0.8 |
| [NH-]C(=C=C([NH3+])[SiH3])C(=C=O)SN | 39.7 ± 0.8 |

| isomer | energy |
|---|---|
| CS(=O)([O-])=C(Cl)CCO | 0.0 |
| C=S(=O)([O-])C(Cl)CCO | 0.5 ± 0.6 |
| CS(=O)(=O)C(Cl)CC[O-] | 5.0 ± 0.6 |
| CS1(=O)([O-])OCCC1Cl | 21.4 ± 0.6 |

| isomer | energy |
|---|---|
| C=C1COCC1=O | 0.0 |
| C=C1OCC1C=O | 17.8 ± 0.3 |
| C=C1COC1C=O | 25.0 ± 0.3 |
| C1OCC2=C1CO2 | 49.7 ± 0.3 |

| isomer | energy |
|---|---|
| NC[C@@H]1N[SiH2]CO[C@@H]1[SiH3] | 0.0 |
| NCCC1([SiH3])N[SiH2]CO1 | 0.4 ± 0.6 |
| NC/C=C(/[SiH3])OC[SiH2]N | 8.5 ± 0.6 |
| N[SiH2]CO[C@@H]([SiH3])[C@H]1CN1 | 22.0 ± 0.6 |

| isomer | energy |
|---|---|
| CCN[C@@]1(Cl)CC=NC[C@@H]1O | 0.0 |
| C/C=N\CC(O)/C(Cl)=N/CC | 14.0 ± 0.8 |
| CCN1[C@@H]2C[C@@]1(Cl)[C@@H](O)CN2 | 14.7 ± 0.8 |
| CCNC(Cl)C/C=N\CC=O | 16.0 ± 0.8 |
| C=NCCC(Cl)(C=O)NCC | 19.3 ± 0.8 |
| CCN[C@@]1(Cl)C[C]NC[C@@H]1O | 32.0 ± 0.8 |